Easiest reactions found, calculated (electronic energies, gas phase; products apart; closed-shell steps only; machine-learned potential)

product, barrier, reaction energy (eV)

**CON1[C@@H](C)[C@@H]1P**
C/C=[N+](\[CH-]P)OC	2.15 ± 0.02	+0.89 ± 0.02  (ring opening)
**CP(C)/C=C/C([O-])F**
CP(C)[CH-]C(F)C=O	0.63 ± 0.02	+0.56 ± 0.02  ([1,2] shift of a group)
CP(C)[CH-]CC(=O)F	1.32 ± 0.03	+0.22 ± 0.02  ([1,2] hydrogen shift)
**COC[C@@]1(C)C[C@H]1O**
COC/C(C)=C(/C)O	2.91 ± 0.09	-0.56 ± 0.01
C=C(CCO)COC	2.97 ± 0.01	-0.23 ± 0.01
CO/C=C(\C)CCO	3.03 ± 0.09	-0.27 ± 0.01
COCC(C)(C)C=O	3.09 ± 0.02	-0.75 ± 0.01
COCC(C)CC=O	3.14 ± 0.02	-0.69 ± 0.01
COCC1(C)C=C1.O	3.42 ± 0.01	+1.71 ± 0.01  (loss of water)
**C=C1COC(=O)C1=O**
C=C=C.O=C=O.[C-]#[O+]	2.61 ± 0.01	+0.40 ± 0.02
C=C1COC1=O.[C-]#[O+]	2.85 ± 0.01	+0.62 ± 0.01  (loss of carbon monoxide)
C=C(C=O)C(=O)C=O	3.39 ± 0.02	+0.77 ± 0.01
C=C(C=O)C(O)=C=O	4.47 ± 0.09	+1.18 ± 0.01